Addition, calculated (electronic energies, gas phase; relative to separate molecules; closed-shell steps only; machine-learned potential)

(barrier, reaction energy; kcal/mol)
C=P(C)(C)C.CCO>>CCOP(C)(C)(C)C  2.2 ± 0.6  -21.9 ± 0.6
C/C(=C/N)SN.OCN1CC1=S>>C/C(=C/[NH2+]C1([S-])CN1CO)SN  5.9 ± 0.9  -8.1 ± 0.9
C=C(C)POC.S=C1SN=C1S>>COPC(C)CN1SC(=S)C1=S  21.5 ± 0.9  -30.2 ± 0.8
C=[N+](C)[O-].OCC(F)F>>CN(O)COCC(F)F  21.6 ± 0.6  -12.6 ± 0.6
CBC.CS(=O)(=O)CO>>CB(C)O[SH](C)(=O)CO  24.2 ± 0.6  9.2 ± 0.6
C=P.OCC(F)F>>CPOCC(F)F  29.5 ± 0.5  -33.7 ± 0.5
CC(=O)CO.CCO>>CCOC(C)(O)CO  33.7 ± 0.3  -12.5 ± 0.3
C/N=c1/oc(Cl)cs1.ClC1=CCC1>>C=N[C@]1([C@H]2CC[C@@H]2Cl)OC(Cl)=CS1  36.4 ± 0.9  -20.9 ± 0.9
CCO.O=CO>>CCOC(O)O  37.2 ± 0.2  -2.7 ± 0.2
C=CNNC.N#CSCCF>>CN/N=C\C/N=C/SCCF  38.9 ± 0.8  -15.1 ± 0.8
C#N.COC(=O)CO>>COC(O)(C#N)CO  45.0 ± 0.6  2.3 ± 0.6
C=CO.OCc1ccccc1>>O=CCC1CC=CC=C1CO  46.2 ± 0.5  1.9 ± 0.5
NC(=O)CO.c1ccoc1>>N=C(CO)OC1C=COC1  48.6 ± 0.7  14.3 ± 0.7
C#CCO.O>>C=C(O)CO  50.6 ± 0.2  -33.0 ± 0.2
BO.C=CCO>>BOC(C)CO  50.9 ± 0.4  -19.3 ± 0.4
C=CC(=C)C.CO>>C=C(C)C(C)OC  52.0 ± 0.3  -15.8 ± 0.3
C=CC=C.CC#CCO>>CC#CCOC/C=C\C  52.2 ± 0.4  -11.6 ± 0.4
C=C/C=C/OC.CC(=O)CO>>CO/C=C/C(C)OCC(C)=O  54.9 ± 0.5  -8.5 ± 0.4
C=CC=C.CC(C)(C)CO>>C/C=C\CCC(C)(C)CO  55.5 ± 2.0  -19.7 ± 0.4
C=CC(=C)OC.O=CCO>>C/C=C(/CC(=O)CO)OC  61.0 ± 0.5  -26.0 ± 0.4
CC(=O)OCO.Oc1ccccc1>>CC(=O)OC(O)C1(O)C=CCC=C1  72.9 ± 0.7  10.0 ± 0.5
C=C(C)CO.CC(=O)O>>CC(CO)CCC(=O)O  83.9 ± 0.4  -23.8 ± 0.4
C#N.CN(C)CO>>[CH]NC(O)N(C)C  86.8 ± 0.5  29.6 ± 0.5
C#N.O=C(O)CO>>N=CC(O)C(=O)O  89.4 ± 0.6  -7.6 ± 0.5
C#N.CCCO>>CCC(O)C=N  93.8 ± 0.4  -13.9 ± 0.4